Easiest reactions found, calculated (gas phase, no zero-point energy; relative to separate molecules; machine-learned potential, ±1 kcal/mol)

# B.C=CCC1=CC(=O)OC1=O

| product | barrier (kcal/mol) | reaction energy (kcal/mol) |
|---|---|---|
| B[C@@H]1C(=O)OC(=O)[C@H]1CC=C | -5.0 | -29.6 |
| BC1(CC=C)CC(=O)OC1=O | -4.3 | -29.1 |

# CN(C)C1=CC(=O)OC1=O.FB(F)F

| product | barrier (kcal/mol) | reaction energy (kcal/mol) |
|---|---|---|
| CN(C)[C@@]1(F)C(=O)OC(=O)[C@@H]1B(F)F | 33.2 | 30.5 |
| CN(C)C1=C(OB(F)F)OC(=O)C1F | 84.2 | 35.2 |

# CC(C)C1=CC(=O)OC1=O.FB(F)F

| product | barrier (kcal/mol) | reaction energy (kcal/mol) |
|---|---|---|
| CC(C)/C(=C/C(=O)OB(F)F)C(=O)F | 29.5 | 12.2 |

# FB(F)F.O=C1C=C(C(F)(F)F)C(=O)O1

| product | barrier (kcal/mol) | reaction energy (kcal/mol) |
|---|---|---|
| O=C(F)/C=C(\C(=O)OB(F)F)C(F)(F)F | 31.0 | 9.6 |
| O=C(/C=C(\C(=O)F)C(F)(F)F)OB(F)F | 32.3 | 10.8 |
| O=C1OC(OB(F)F)=CC1(F)C(F)(F)F | 75.7 | 20.6 |